Computed barriers for different R in [R]C(C)=NC (loss of hydrogen) (gas phase, no zero-point energy; closed-shell steps only; lowest routes found; machine-learned potential)

R = chloro: C/N=C(/C)Cl → C=NC(=C)Cl.[H][H]

barrier, kcal/mol
C/N=C(/C)Cl → C=NC(=C)Cl.[H][H]: 91.4 ± 0.3
C/N=C(/C)C(F)F → C=NC(=C)C(F)F.[H][H]: 88.3 ± 0.5
C/C=N/C → C=CN=C.[H][H]: 90.8 ± 0.3
C/N=C(/C)[Si](C)(C)C → C=NC(=C)[Si](C)(C)C.[H][H]: 86.7 ± 0.6
C/N=C(/C)C#N → C=NC(=C)C#N.[H][H]: 90.6 ± 0.4